Computed barriers for different R in [R]CC(=O)CN ([1,3] hydrogen shift) (gas phase, electronic energies; closed-shell steps only; lowest routes found; ±0.6 kcal/mol)

R = propargyl: C#CCCC(=O)CN → C#CCC/C(O)=C\N

| R | barrier (kcal/mol) | reaction energy (kcal/mol) |
|---|---|---|
| propargyl | 68.7 | 11.0 |
| chloromethyl | 67.8 | 10.3 |
| isopropyl | 68.3 | 12.5 |
| H | 67.5 | 11.6 |
| trimethylsilyl | 68.6 | 13.5 |